Lowest calculated barriers found (gas phase, electronic energies; products apart)

From CC(C)(N)C(C)(F)Cl
* C=C(F)C(C)(C)N.Cl, barrier 2.09 ± 0.02 eV   energy change 0.93 ± 0.02 eV  (loss of hydrogen chloride)
* CC(=N)C(C)(C)F.Cl, barrier 2.55 ± 0.02 eV   energy change 0.51 ± 0.02 eV  (loss of hydrogen chloride)
* C=C(Cl)C(C)(C)N.F, barrier 2.63 ± 0.03 eV   energy change 0.77 ± 0.02 eV  (loss of hydrogen fluoride)
* C=C(C)C(C)(F)Cl.N, barrier 3.07 ± 0.02 eV   energy change 0.80 ± 0.02 eV  (loss of ammonia)
* C.CC(=N)C(C)(F)Cl, barrier 3.66 ± 0.09 eV   energy change 0.71 ± 0.02 eV  (loss of methane)

* * *

From C/C(N)=C/C#N
* CC(=N)C=C=N, barrier 2.32 ± 0.02 eV   energy change 1.18 ± 0.02 eV  ([1,5] hydrogen shift)
* CC(=N)CC#N, barrier 2.80 ± 0.02 eV   energy change 0.25 ± 0.02 eV  ([1,3] hydrogen shift)
* C=C([NH3+])[CH-]C#N, barrier 3.36 ± 0.02 eV   energy change 2.25 ± 0.02 eV  ([1,3] hydrogen shift)
* C=C(N)C=C=N, barrier 4.00 ± 0.02 eV   energy change 1.39 ± 0.02 eV  ([1,5] hydrogen shift)
* CC(N)=C=C=N, barrier 4.78 ± 0.02 eV   energy change 1.74 ± 0.02 eV